Easiest reactions found, calculated (gas phase, no zero-point energy; products apart; closed-shell steps only; ±0.6 kcal/mol)

CCC(=O)C(N)C(C)C

| product | reaction energy (kcal/mol) | barrier (kcal/mol) |
|---|---|---|
| C=CC.CC/C(O)=C/N | 33 | 59 |
| CCC(=O)C=C(C)C.N | 12 | 71 |
| CC/C(O)=C(\N)C(C)C | 12 | 71 |
| C/C=C(\O)C(N)C(C)C | 12 | 73 |
| CC.CC(C)C=N.[C-]#[O+] | 24 | 87 |
| CCC.CCC(=O)C=N | 21 | 107 |